Calculated barriers (gas phase, electronic energies; closed-shell steps only; ±2 kJ/mol)

{
  "reactant": "CCC[C@H](C)[C@@](C)(O)C#N",
  "reactions_kj_mol": [
    {
      "product": "C#N.CCCC(C)C(C)=O",
      "barrier": 266,
      "type": "loss of hydrogen cyanide"
    },
    {
      "product": "C=C(C#N)C(C)CCC.O",
      "barrier": 299,
      "type": "loss of water"
    },
    {
      "product": "C=CCCC.CC(O)=C=N",
      "barrier": 310
    },
    {
      "product": "CC(=O)C#N.CCCCC",
      "barrier": 386
    }
  ]
}


{
  "reactant": "CC1=NCC(C)(C)O1",
  "reactions_kj_mol": [
    {
      "product": "C=C(C)C/N=C(/C)O",
      "barrier": 265
    },
    {
      "product": "CC(=O)/N=C\\C(C)C",
      "barrier": 269
    },
    {
      "product": "C=C(C)CNC(C)=O",
      "barrier": 308
    },
    {
      "product": "C=C1NCC(C)(C)O1",
      "barrier": 313,
      "type": "[1,3] hydrogen shift"
    },
    {
      "product": "C=C=NCC(C)(C)O",
      "barrier": 335
    }
  ]
}